Calculated barriers (gas phase, no zero-point energy; relative to separate molecules; closed-shell steps only; from a machine-learned potential)

From NC1CC=CC(=O)C1

| product | barrier (kcal/mol) |
|---|---|
| [NH3+]C1C=CC=C([O-])C1 | 60 ± 1 |
| C=CCC(=O)CC=N | 61 ± 1 |
| N.O=C1C=CCC=C1 | 61 ± 1 |
| C=CCC(N)C=C=O | 90 ± 1 |
| C/C=C\C(=O)CC=N | 102 ± 1 |
| CC(=O)/C=C\CC=N | 102 ± 1 |

* * *

From C1=C2NC2CO1.COC(=O)CCl

| product | barrier (kcal/mol) |
|---|---|
| CO.O=C(CCl)N1C2=COCC21 | 41 ± 1 |

* * *

From C/C=C(/Cl)CS.CCC1OCS1

| product | barrier (kcal/mol) |
|---|---|
| CC[C@](Cl)(CS)[C@@]1(CC)OCS1 | 85 ± 1 |

* * *

From C=C(C)[C@H]1NN2C[C@@H]12

| product | barrier (kcal/mol) |
|---|---|
| C1=NC1.C=C(C)C=N | 40 ± 2 |
| C=C(C)/C=C/CN=N | 43 ± 1 |
| C=C(C)[C@H]1N=N[C@H]1C | 64 ± 1 |
| CC(C)=CNN1C=C1 | 65 ± 1 |

* * *

From CC/C(C)=C\C(=C=N)CF

| product | barrier (kcal/mol) |
|---|---|
| C/C=C(C)/C=C(\C=N)CF | 31 ± 1 |
| CCC(C)/C=C(\C#N)CF | 43 ± 1 |
| CCC1(C)C=C(CF)[C]N1 | 45 ± 1 |
| C=C(C#N)/C=C(/C)CC.F | 46 ± 1 |
| CC1(/C=C(\C=N)CF)CC1 | 54 ± 2 |
| C[C@H]1C=C(CF)C(=N)[C@@H]1C | 77 ± 1 |

* * *

From C=C=C(CC)C1CC1

| product | barrier (kcal/mol) |
|---|---|
| C=C1CCC=C1CC | 55 ± 2 |
| C=C=C(CC)CC=C | 63 ± 2 |
| C1=CC1.CC#CCC | 72 ± 1 |
| C#C/C(=C/CC)CC | 75 ± 1 |
| C1=C(C2CC2)CCC1 | 104 ± 1 |

* * *

From CCO/C=C/C(N)=S

| product | barrier (kcal/mol) |
|---|---|
| CCOC1C=C(N)S1 | 29 ± 1 |
| CCO/C=C/C(=N)S | 40 ± 1 |
| C=C.NC(=S)CC=O | 53 ± 1 |
| CCOC=C=C(N)S | 62 ± 1 |
| CCOC1CC(=N)S1 | 68 ± 1 |
| CCOCC1SC1=N | 74 ± 1 |
| CCOC=C=C([NH3+])[S-] | 81 ± 1 |

* * *

From BC(O)COC

| product | barrier (kcal/mol) |
|---|---|
| BCOCCO | 49 ± 1 |
| B=CCOC.O | 89 ± 1 |

* * *

From O[Si@H]1C[C@@H]2C[C@@]2(O)CO1

| product | barrier (kcal/mol) |
|---|---|
| OC1=CO[SiH](O)CCC1 | 53 ± 2 |

* * *

From CC(C)(CC1CN1)C(Cl)=C=S

| product | barrier (kcal/mol) |
|---|---|
| C/N=C/CC(C)(C)C(Cl)=C=S | 68 ± 1 |
| C=NCCC(C)(C)C(Cl)=C=S | 71 ± 1 |
| C1=NC1.CC(C)(C)C(Cl)=C=S | 109 ± 1 |

* * *

From BrN=C=C1CON1

| product | barrier (kcal/mol) |
|---|---|
| N#CC1(Br)CON1 | 10 ± 2 |
| C=C(C#N)[NH+]=O.[Br-] | 33 ± 2 |

* * *

From OC1(Cl)NCO1

| product | barrier (kcal/mol) |
|---|---|
| Cl.O=C1NCO1 | 11 ± 1 |
| C=N.O=C(O)Cl | 36 ± 1 |
| O=C(Cl)NCO | 39 ± 1 |
| NCOC(=O)Cl | 40 ± 1 |
| C=O.N=C(O)Cl | 45 ± 1 |